Computed reactions and barriers (gas phase, no zero-point energy; relative to the pair in contact; products in contact; machine-learned potential, ±2 kJ/mol)

reactant: O=[N+:4]([O-])[CH:1]1[O:2][CH2:3]1.[BH4-:5]
product: O=[N:4][O-].[BH3:5].[CH:1](=[O:2])[CH3:3]
bonds: broken C1–N4, O2–C3, B5–H6; formed C3–H6
reaction energy: -102 kJ/mol
barrier: 54 kJ/mol

reactant: O=[N+:2]([O-])[CH:1]1CO1.[BH4-:3]
product: C1O[CH2:1]1.O=[N:2][O-].[BH3:3]
bonds: broken C1–N2, B3–H4; formed C1–H4
reaction energy: 23 kJ/mol
barrier: 165 kJ/mol

reactant: C1O[C@@H]1[C@H:1]1C[O:2]1.O=[N+:4]=[O:3]
product: O=[N+:4]1[O:2]C[C@@H:1]([C@@H]2CO2)[O:3]1
bonds: broken C1–O2; formed C1–O3, O2–N4
reaction energy: -104 kJ/mol
barrier: 29 kJ/mol

reactant: C1[C@@H]([C@H]2[CH2:2][O:3]2)[O:1]1.O=[N+:4]=O
product: O=[N+:4]([O-])[O:3][C@H]1[C@@H]2C[O+:1]2[CH2:2]1
bonds: broken C2–O3; formed O1–C2, O3–N4
reaction energy: -49 kJ/mol
barrier: 99 kJ/mol

reactant: C1O[C@@H]1[C@H]1C[O:1]1.O=[N+:3]=[O:2]
product: C1O[C@@H]1[C@H]1C[O+:1]1[O-:2].[O+]#[N:3]
bonds: broken O2–N3; formed O1–O2
reaction energy: 113 kJ/mol
barrier: 137 kJ/mol

reactant: C=C[O-:3].FC1[CH2:1][O:2]1
product: C=C[O:3][CH2:1]C(F)[O-:2]
bonds: broken C1–O2; formed C1–O3
reaction energy: -89 kJ/mol
barrier: 36 kJ/mol

reactant: C=C[O-:3].F[CH:2]1C[O:1]1
product: C=C[O:3][CH:2](F)C[O-:1]
bonds: broken O1–C2; formed C2–O3
reaction energy: -30 kJ/mol
barrier: 97 kJ/mol

reactant: C1O[CH:1]1[F:2].C=C[O-:3]
product: C=C[O:3][CH:1]1CO1.[F-:2]
bonds: broken C1–F2; formed C1–O3
reaction energy: 6 kJ/mol
barrier: 159 kJ/mol

reactant: C=C[O-:4].F[CH:3]1[CH2:1][O:2]1
product: C=C[OH:4].F/[CH:3]=[CH:1]/[O-:2]
bonds: broken C1–H5, O2–C3; formed H5–O4
reaction energy: -88 kJ/mol
barrier: 247 kJ/mol

reactant: C=C[O-:3].F[CH:2]1O[CH2:1]1
product: C=C[O:3][CH:2](F)O[CH2-:1]
bonds: broken C1–C2; formed C2–O3
reaction energy: 145 kJ/mol
barrier: 297 kJ/mol